Calculated reactions, lowest barriers found (electronic energies, gas phase)

**[N-]=[N+]=CCB(O)O**
→ N#[N+]CC[B-](=O)O: ΔE = 18.7 ± 0.5 kcal/mol, activation energy 36.5 ± 0.5 kcal/mol
→ C=C/N=N\B(O)O: ΔE = 2.0 ± 0.5 kcal/mol, activation energy 43.1 ± 2.1 kcal/mol
→ OB(O)CC1N=N1: ΔE = 6.7 ± 0.5 kcal/mol, activation energy 47.5 ± 2.1 kcal/mol
→ N=N/C=C/B(O)O: ΔE = 5.4 ± 0.5 kcal/mol, activation energy 51.2 ± 0.5 kcal/mol
→ N=N/C=C\B(O)O: ΔE = -0.5 ± 0.5 kcal/mol, activation energy 52.2 ± 0.5 kcal/mol

---

**C=C(C)C(C)=[N+]=[N-]**
→ CC1=C(C)N=NC1: ΔE = -14.3 ± 0.5 kcal/mol, activation energy 24.2 ± 0.5 kcal/mol
→ C=C1CNN=C1C: ΔE = -12.8 ± 0.5 kcal/mol, activation energy 51.7 ± 0.5 kcal/mol
→ C=C(C)C(=C)N=N: ΔE = 10.6 ± 0.5 kcal/mol, activation energy 53.6 ± 0.5 kcal/mol

---

**[N-]=[N+]=CCc1ccc(F)cc1**
→ FC1=C[C@H]2N3N=CC[C@]23C=C1: ΔE = 24.3 ± 0.8 kcal/mol, activation energy 36.7 ± 0.9 kcal/mol
→ N=N/C=C/c1ccc(F)cc1: ΔE = -1.0 ± 0.8 kcal/mol, activation energy 49.6 ± 0.8 kcal/mol
→ Fc1ccc2c(c1)NN=CC2: ΔE = -23.2 ± 0.8 kcal/mol, activation energy 51.6 ± 0.8 kcal/mol